Computed reactant, transition state and product (electronic energies, gas phase; ±0.7 kcal/mol)

CP(C)Cc1cccc(CCl)c1 → CP1CC2=CCC=C(CCl)C2C1

Reactant (Å):
C -1.12 0.68 -1.31
C -1.60 -0.49 -1.89
C -1.73 -1.65 -1.13
C -1.38 -1.63 0.22
C -0.90 -0.45 0.79
C -0.75 0.71 0.04
C -0.18 1.94 0.65
C -1.51 -2.87 1.05
Cl 0.10 -3.60 1.39
P 1.68 2.13 0.57
C 1.99 1.85 -1.22
C 2.23 0.50 1.21
H -1.03 1.57 -1.91
H -1.88 -0.50 -2.93
H -2.09 -2.56 -1.58
H -0.62 -0.45 1.84
H -0.43 2.01 1.71
H -0.58 2.84 0.17
H -1.95 -2.66 2.02
H -2.09 -3.63 0.54
H 1.60 2.69 -1.80
H 3.06 1.81 -1.38
H 1.54 0.92 -1.58
H 1.79 -0.34 0.67
H 1.97 0.41 2.27
H 3.31 0.45 1.13

Transition state (Å), 91.0 kcal/mol above it:
C -1.08 0.51 -1.26
C -0.68 -0.85 -1.60
C -1.15 -1.91 -0.74
C -1.16 -1.63 0.59
C -0.78 -0.31 0.95
C -0.97 0.80 0.07
C -0.42 2.09 0.55
C -1.40 -2.66 1.64
Cl 0.15 -3.17 2.40
P 1.46 1.71 0.65
C 1.97 2.43 -0.96
C 1.52 -0.07 0.27
H -1.05 1.29 -2.01
H -0.60 -1.08 -2.66
H -1.29 -2.92 -1.11
H -0.59 -0.09 2.00
H -0.77 2.38 1.53
H -0.58 2.91 -0.15
H -2.02 -2.29 2.45
H -1.84 -3.55 1.22
H 1.86 3.52 -0.91
H 3.02 2.20 -1.12
H 1.39 2.05 -1.79
H 0.46 -0.71 -1.06
H 1.74 -0.71 1.11
H 2.21 -0.28 -0.55

Product (Å), at 18.1 kcal/mol:
C -1.04 0.73 -1.49
C -1.18 -0.63 -2.10
C -0.97 -1.74 -1.12
C -0.67 -1.57 0.17
C -0.52 -0.20 0.78
C -0.78 0.92 -0.19
C -0.48 2.23 0.46
C -0.56 -2.76 1.07
Cl 1.15 -3.20 1.44
P 1.15 1.95 1.32
C 2.25 1.99 -0.16
C 0.87 0.10 1.40
H -1.15 1.58 -2.14
H -2.17 -0.74 -2.56
H -1.09 -2.75 -1.49
H -1.26 -0.11 1.59
H -1.23 2.47 1.22
H -0.42 3.06 -0.24
H -1.03 -2.59 2.03
H -0.99 -3.64 0.60
H 2.41 3.03 -0.46
H 3.21 1.56 0.10
H 1.82 1.44 -1.00
H -0.47 -0.74 -2.93
H 0.94 -0.27 2.42
H 1.65 -0.39 0.82

Bond lengths, start to saddle to product (Å; atoms in order): C12-H24 1.09, 1.82, 4.60; C2-H24 4.26, 1.27, 1.10; C5-C12 3.30, 2.41, 1.55


O=C(O)Cc1cccc(OO)c1 → Cc1cccc(OO)c1.O=C=O (loss of carbon dioxide)

Reactant (Å):
C 0.39 1.40 0.63
C 1.15 0.88 1.68
C 1.55 -0.44 1.68
C 1.17 -1.26 0.61
C 0.42 -0.77 -0.44
C 0.03 0.58 -0.43
C -0.84 1.09 -1.54
O 1.62 -2.55 0.72
O 1.23 -3.30 -0.45
C -2.34 0.89 -1.33
O -3.13 0.85 -2.23
O -2.75 0.79 -0.05
H 0.10 2.44 0.63
H 1.44 1.53 2.50
H 2.13 -0.85 2.49
H 0.15 -1.41 -1.26
H -0.61 0.62 -2.49
H -0.70 2.17 -1.67
H 0.72 -4.00 -0.03
H -1.98 0.80 0.54

Transition state (Å), 71.4 kcal/mol above it:
C 0.42 1.27 0.97
C 1.37 0.63 1.76
C 1.86 -0.62 1.41
C 1.38 -1.22 0.24
C 0.45 -0.60 -0.57
C -0.04 0.66 -0.20
C -1.09 1.31 -1.03
O 1.93 -2.45 -0.01
O 1.40 -3.00 -1.23
C -2.72 0.35 -0.68
O -2.66 -0.79 -0.94
O -3.47 1.26 -0.22
H 0.05 2.24 1.25
H 1.73 1.10 2.66
H 2.59 -1.13 2.01
H 0.09 -1.08 -1.46
H -1.04 1.07 -2.09
H -1.01 2.41 -0.96
H 0.81 -3.68 -0.87
H -2.29 1.72 -0.49

Product (Å), at -13.0 kcal/mol:
C 0.49 1.54 0.96
C 1.15 0.65 1.80
C 1.40 -0.66 1.39
C 0.98 -1.05 0.13
C 0.33 -0.17 -0.73
C 0.08 1.14 -0.31
C -0.62 2.10 -1.22
O 1.27 -2.36 -0.17
O 0.75 -2.72 -1.47
C -2.43 -1.54 0.12
O -1.97 -2.57 -0.13
O -2.91 -0.51 0.36
H 0.29 2.55 1.30
H 1.47 0.96 2.78
H 1.91 -1.36 2.03
H 0.04 -0.50 -1.71
H -1.12 1.58 -2.03
H 0.10 2.80 -1.66
H -0.10 -3.10 -1.21
H -1.36 2.69 -0.68

Changing bonds at start, saddle and product (Å; atoms numbered as listed): C7-C10 1.52, 1.93, 4.28; O12-H20 0.97, 1.29, 3.70; C7-H20 2.39, 1.38, 1.09